Computed reactions, easiest found (gas phase, electronic energies; products apart; closed-shell steps only; machine-learned potential)

Start: FC(F)c1ccc(C2CO2)s1
→ O=CCc1ccc(C(F)F)s1: barrier 50 ± 2 kcal/mol; reaction energy -22 ± 1 kcal/mol
→ CC(=O)c1ccc(C(F)F)s1: barrier 65 ± 2 kcal/mol; reaction energy -31 ± 1 kcal/mol
→ O=C/C=C1\CC=C(C(F)F)S1: barrier 74 ± 2 kcal/mol; reaction energy -9 ± 1 kcal/mol

Start: CC#Cc1ccc(OC(C)=O)s1
→ C=C=O.CC#CC1=CCC(=O)S1: barrier 59 ± 1 kcal/mol; reaction energy +31 ± 1 kcal/mol
→ CC#CC=C=CC(=S)OC(C)=O: barrier 97 ± 1 kcal/mol; reaction energy +40 ± 1 kcal/mol

Start: O=C(O)Cc1ccc(C2CC2)s1
→ C=C1CC=C(C2CC2)S1.O=C=O: barrier 46 ± 1 kcal/mol; reaction energy +12 ± 1 kcal/mol
→ C=CCc1ccc(CC(=O)O)s1: barrier 62 ± 2 kcal/mol; reaction energy -5 ± 1 kcal/mol
→ C/C=C/c1ccc(CC(=O)O)s1: barrier 62 ± 2 kcal/mol; reaction energy -11 ± 1 kcal/mol
→ C=C/C=C1\CC=C(CC(=O)O)S1: barrier 73 ± 1 kcal/mol; reaction energy +8 ± 1 kcal/mol
→ Cc1ccc(C2CC2)s1.O=C=O: barrier 75 ± 1 kcal/mol; reaction energy -7 ± 1 kcal/mol
→ O.O=C=Cc1ccc(C2CC2)s1: barrier 76 ± 1 kcal/mol; reaction energy +35 ± 1 kcal/mol

Start: CC(=O)Cc1ccc(C2CO2)s1
→ CC(=O)Cc1ccc(CC=O)s1: barrier 49 ± 2 kcal/mol; reaction energy -21 ± 1 kcal/mol

Start: Fc1cccs1
→ FC1=CC[C]S1: barrier 67 ± 1 kcal/mol; reaction energy +57 ± 1 kcal/mol
→ C#CCC(F)=S: barrier 91 ± 1 kcal/mol; reaction energy +40 ± 1 kcal/mol
→ C=C=CC(F)=S: barrier 97 ± 1 kcal/mol; reaction energy +34 ± 1 kcal/mol
→ FC=C=CC=S: barrier 110 ± 1 kcal/mol; reaction energy +46 ± 1 kcal/mol

Start: Nc1ccc(-c2ccc(N)s2)cc1
→ N=C1CC=C(c2ccc(N)cc2)S1: barrier 76 ± 1 kcal/mol; reaction energy +8 ± 1 kcal/mol
→ N=C1C=CC(c2ccc(N)s2)=CC1: barrier 81 ± 1 kcal/mol; reaction energy +27 ± 1 kcal/mol
→ NC=C=CC(=S)c1ccc(N)cc1: barrier 93 ± 1 kcal/mol; reaction energy +45 ± 1 kcal/mol